Computed reactions, easiest found (electronic energies, gas phase; products apart; closed-shell steps only)

reaction, reaction energy, barrier (kcal/mol)
C=CC(S/C=C/CN)C(F)(F)F -> NCC(C=S)C/C=C/C(F)(F)F | -4.1 ± 0.8 | 30.1 ± 0.8
C=CC(S/C=C/CN)C(F)(F)F -> C/C=C/C(F)(F)F.NCC=C=S | 18.1 ± 0.8 | 46.7 ± 0.9
C=CC(S/C=C/CN)C(F)(F)F -> NCC1CC=C(C(F)(F)F)SC1 | -24.0 ± 0.8 | 62.7 ± 0.8
O=C(F)[C@]1(Br)[C@H]2NN21 -> N=C/N=C(/Br)C(=O)F | -54.0 ± 0.6 | 20.0 ± 0.6
C=C1CC(C)(Cl)SNCC1=O -> C=C1CC(C)(Cl)[NH+]([S-])CC1=O | 13.7 ± 0.8 | 56.9 ± 2.1
C=C1CC(C)(Cl)SNCC1=O -> C=C1CC(=C)C(=O)CNS1.Cl | 20.1 ± 0.8 | 58.3 ± 0.8
C=C1CC(C)(Cl)SNCC1=O -> C=C(Cl)SNCC(=O)C(=C)C | 19.8 ± 0.8 | 62.7 ± 0.8
C=C1CC(C)(Cl)SNCC1=O -> C=C1C[C@](C)(Cl)SN2C[C@]12O | 23.0 ± 0.8 | 63.9 ± 0.8
C=C1CC(C)(Cl)SNCC1=O -> C[C@]1(Cl)C[C@@]2(C)C(=O)CN2S1 | 3.0 ± 0.8 | 75.4 ± 0.8
C=C1CC(C)(Cl)SNCC1=O -> C=C(/C=C(\C)Cl)C(=O)CNS | 20.0 ± 0.8 | 75.6 ± 2.1
C=C1CC(C)(Cl)SNCC1=O -> C=NSC(C)(Cl)CC(=C)C=O | 18.2 ± 0.8 | 88.5 ± 2.1
C=C1CC(C)(Cl)SNCC1=O -> O=C1CNS[C@]2(Cl)CC[C@@H]1C2 | 28.9 ± 0.8 | 104.3 ± 0.8